Calculated relative energies of isomers, kcal/mol (gas phase, electronic energies; best shapes found; ±0.7 kcal/mol)

C=C(CC(N)=O)CC(C)N  0.0
C=C1C[C@H](C)N[C@](N)(O)C1  3.9
C=C(C)CC(C)NC(=N)O  8.1
C=C(C)CC(N)(O)/N=C/C  19.1
C=CNC(N)(O)CC(=C)C  23.9

FC(F)(Cl)CCl  0.0
FC(F)C(Cl)Cl  4.3
F[C@@H](Cl)[C@H](F)Cl  8.9